Lowest calculated barriers found (gas phase, electronic energies; products apart; machine-learned potential, ±0.03 eV)

CC(C)CC(N)O
  CC(C)CC=O.N   barrier 1.82 eV   ΔE = 0.42 eV
  CC(C)CC=N.O   barrier 2.34 eV   ΔE = 0.55 eV
  CC(C)/C=C/N.O   barrier 2.62 eV   ΔE = 0.64 eV
  CC(C)/C=C/O.N   barrier 3.28 eV   ΔE = 0.81 eV
  CC(C)CC(N)=O.[H][H]   barrier 3.40 eV   ΔE = 0.30 eV
  CC(C)C.NC=O   barrier 3.49 eV   ΔE = -0.04 eV
  CC(C)C.N=CO   barrier 4.37 eV   ΔE = 0.43 eV

* * *

NC(O)Cc1ccc(F)cc1
  N.O=CCc1ccc(F)cc1   barrier 1.82 eV   ΔE = 0.54 eV
  N=CCc1ccc(F)cc1.O   barrier 2.42 eV   ΔE = 0.63 eV
  N/C=C/c1ccc(F)cc1.O   barrier 2.60 eV   ΔE = 0.57 eV
  C=C1C=CC(F)=CC1.N=CO   barrier 3.02 eV   ΔE = 1.89 eV
  O[C@H]1CC2=CC=C(F)C[C@H]2N1   barrier 3.54 eV   ΔE = 1.01 eV
  N[C@H]1C[C@@]2(C=CC(F)=CC2)O1   barrier 3.83 eV   ΔE = 1.70 eV
  N[C@]1(O)C[C@@]12C=C[C@H](F)C=C2   barrier 4.03 eV   ΔE = 1.75 eV